Loss of hydrogen cyanide: 10 computed examples (gas phase, electronic energies; products apart, ions in contact; closed-shell steps only; machine-learned potential)

(barrier, reaction energy; kcal/mol)
C=NO/C=C(\C)Br → C#N.CC(Br)C=O: 23.6 ± 0.5, -35.5 ± 0.5
C#CC(Br)(N=C)PC → C#N.C=C=C(Br)PC: 43.0 ± 0.6, -2.2 ± 0.6
C=NSC(=O)C(=O)O → C#N.O=C(O)C(O)=S: 44.8 ± 0.6, -0.1 ± 0.6
CC1(C)C2NN21 → C#N.CC(C)=N: 48.4 ± 0.4, -48.3 ± 0.4
C=NC(O)C(C)=O → C#N.C/C(O)=C\O: 55.3 ± 0.5, 21.5 ± 0.5
N#CCC1CC/C1=C\[O-] → C#N.C=C1CC/C1=C\[O-]: 58.1 ± 0.7, 11.4 ± 0.6
N/N=C\SS → C#N.NSS: 67.4 ± 2.0, -4.5 ± 0.3
CC1C/C1=C(/F)OC#N → C#N.CC1C=C1C(=O)F: 68.0 ± 2.1, -1.3 ± 0.6
CC(N)=C=CC#N → C#CC(C)=N.C#N: 77.5 ± 0.5, 26.5 ± 0.5
CC(=O)C(C)CCC#N → C#N.C=CC(C)C(C)=O: 103.1 ± 0.6, 32.4 ± 0.6